[1,3] hydrogen shift: 6 computed examples (gas phase, no zero-point energy; closed-shell steps only; ±0.7 kcal/mol)

barrier, reaction energy in kcal/mol
- CCC(N)(S)CC → CCC([NH3+])([S-])CC: 31.1, +21.5
- CSCC(=O)C(=O)CCl → CSCC(=O)/C(O)=C\Cl: 71.0, +7.1
- CC(=O)NCC(=O)C(=O)CCN → CC(=O)NCC(=O)/C(O)=C/CN: 76.6, +3.2
- O=C(CCF)C(=O)CC(F)(F)F → O=C(CC(F)(F)F)/C(O)=C/CF: 71.7, +2.8
- CC(=O)C(=O)CN → CC(=O)/C(O)=C/N: 80.8, -6.2
- CC(=O)[C@@](C)(N)S[C@@H]1CN1 → C=C(O)[C@@](C)(N)S[C@@H]1CN1: 69.1, +9.2